Calculated barriers (electronic energies, gas phase; closed-shell steps only; ±0.09 eV)

C[Si-](C)(C)(Cl)[N:2]=[N+]=[N-:1]>>C[Si-](C)(C)(Cl)[N:2]1N=[N:1]1
formed N1-N2
barrier 3.20 eV